Isomers by computed energy, kJ/mol (gas phase, no zero-point energy; best shapes found; machine-learned potential, ±1.4 kJ/mol)

isomer,energy
CC[SiH](C)OC,0
CCC[SiH2]OC,48
CC[SiH2]COC,199

---

isomer,energy
CC(=O)/C=C/C(C)=O,0
CC(=O)C=C=C(C)O,99
C=C(O)C=C=C(C)O,139
C=C(O)C#CC(C)O,172
CC(O)=C=C=C(C)O,179